Calculated reaction energies (electronic energies, gas phase; from a machine-learned potential, ±2 kJ/mol)

Reactions of C#CC/C(=C/C)N=C
1. C=C=CCN=C=CC; energy change 26 kJ/mol
2. C#CC/C(C=C)=N/C; energy change -1 kJ/mol
3. C=CC1(N=C)CC1=C; energy change 31 kJ/mol